Lowest calculated barriers found (gas phase, electronic energies; relative to separate molecules; closed-shell steps only; from a machine-learned potential, ±0.8 kcal/mol)

reaction, reaction energy, barrier (kcal/mol)
CN/N=C\CS.FC1(Cl)CCS1 -> CNN1CC[C@](F)(Cl)S[C@H]1CS | -26.2 | 57.5